Lowest calculated barriers found (electronic energies, gas phase; reactants and products apart; closed-shell steps only)

**CS[C@@]1(F)CC[C@@H](C)C(=S)O1**
- CSC1=CCC(C)C(=S)O1.F: Ea = 2.12 ± 0.03 eV, reaction energy 0.63 ± 0.03 eV  (loss of hydrogen fluoride)
- CS/C(F)=C/CC(C)C(=O)S: Ea = 2.27 ± 0.03 eV, reaction energy 0.34 ± 0.03 eV
- CS/C(F)=C/CC(C)C(O)=S: Ea = 2.59 ± 0.03 eV, reaction energy 0.45 ± 0.03 eV
- CSC1(F)CCC(C)=C(S)O1: Ea = 2.63 ± 0.03 eV, reaction energy 0.22 ± 0.03 eV  ([1,3] hydrogen shift)
- CSC(O)(F)CCC(C)=C=S: Ea = 2.95 ± 0.04 eV, reaction energy 0.83 ± 0.03 eV
- CC1CC=C(F)OC1=S.CS: Ea = 3.09 ± 0.03 eV, reaction energy 1.13 ± 0.03 eV  (loss of methanethiol)
- C/C=C/CC(F)(OC=S)SC: Ea = 3.33 ± 0.09 eV, reaction energy 1.04 ± 0.03 eV
- COC(=S)C(C)CCC(F)=S: Ea = 3.40 ± 0.03 eV, reaction energy 0.56 ± 0.03 eV

* * *

**CC(CS)N1CNCS1**
- C=[NH+]CN([S-])C(C)CS: Ea = 2.08 ± 0.09 eV, reaction energy 1.71 ± 0.09 eV  (ring opening)
- C=NCN(S)C(C)CS: Ea = 2.23 ± 0.03 eV, reaction energy 0.65 ± 0.03 eV
- C=NC[NH+]([S-])C(C)CS: Ea = 2.42 ± 0.03 eV, reaction energy 0.99 ± 0.03 eV
- C=C(C)N1CNCS1.S: Ea = 3.27 ± 0.09 eV, reaction energy 0.77 ± 0.03 eV  (loss of hydrogen sulfide)

* * *

**CC[C@@]1(C)[C@@H]2O[C@@H]21**
- CC/C(C)=C\C=O: Ea = 0.85 ± 0.01 eV, reaction energy -2.50 ± 0.01 eV
- CC/C(C)=C/C=O: Ea = 1.73 ± 0.09 eV, reaction energy -2.51 ± 0.01 eV

* * *

**C/C=C/C(N)=N/CCN**
- C=N.C=NC(N)/C=C/C: Ea = 2.82 ± 0.03 eV, reaction energy 1.78 ± 0.03 eV
- C/C=C/C1(N)NCCN1: Ea = 2.86 ± 0.03 eV, reaction energy 0.13 ± 0.03 eV
- CCC1C(=N)N1CCN: Ea = 3.45 ± 0.03 eV, reaction energy 1.28 ± 0.03 eV
- CC1CC(=N)N1CCN: Ea = 3.70 ± 0.03 eV, reaction energy 0.24 ± 0.03 eV

* * *

**C[C@@H](F)[C@]1(C)C=NCO1**
- C=CC1(C)C=NCO1.F: Ea = 2.70 ± 0.03 eV, reaction energy 0.74 ± 0.03 eV  (loss of hydrogen fluoride)
- C=C(/C=N\CO)C(C)F: Ea = 3.02 ± 0.03 eV, reaction energy 0.89 ± 0.03 eV
- CCF.Cc1cnco1: Ea = 3.16 ± 0.03 eV, reaction energy 0.18 ± 0.03 eV
- C.CC(F)c1cnco1: Ea = 3.20 ± 0.03 eV, reaction energy 0.09 ± 0.03 eV  (loss of methane)
- C/C(F)=C(C)/C=N\CO: Ea = 3.32 ± 0.03 eV, reaction energy 0.69 ± 0.03 eV

* * *

**C#COC.ON[C]C1=CC1**
- C=C(OC)N(O)[C]C1=CC1: Ea = 1.69 ± 0.04 eV, reaction energy -1.88 ± 0.03 eV  (addition)

* * *

**CCC1=NC[C@@H]2N[C@]12C**
- C=N/C(CC)=C(/C)C=N: Ea = 2.11 ± 0.09 eV, reaction energy 0.29 ± 0.03 eV
- CCC1=C(C)NCC=N1: Ea = 2.78 ± 0.03 eV, reaction energy -0.34 ± 0.03 eV
- CCC1=C(C)C(N)C=N1: Ea = 2.80 ± 0.09 eV, reaction energy -0.39 ± 0.03 eV
- CCC1=NCCN=C1C: Ea = 2.95 ± 0.03 eV, reaction energy -0.54 ± 0.03 eV
- CCC1=NC=CC1(C)N: Ea = 3.04 ± 0.03 eV, reaction energy -0.42 ± 0.03 eV

* * *

**C=C(N)[C@]1(S)C[C@@H](C)C1**
- C[C@@]1(N)S[C@]12C[C@@H](C)C2: Ea = 1.53 ± 0.03 eV, reaction energy -0.16 ± 0.03 eV
- C=C(N)C(=S)CC(C)C: Ea = 2.73 ± 0.03 eV, reaction energy -0.43 ± 0.03 eV
- CC(=N)[C@]1(S)C[C@@H](C)C1: Ea = 2.81 ± 0.03 eV, reaction energy -0.14 ± 0.03 eV  ([1,3] hydrogen shift)
- C=C=N.C[C@H]1C[C@@H](S)C1: Ea = 4.94 ± 0.03 eV, reaction energy 1.36 ± 0.03 eV